Computed reactions, easiest found (electronic energies, gas phase; reactants and products apart; machine-learned potential, ±2 kJ/mol)

From CC(F)/N=C\Cl.NCN
* C[C@H](F)N[C@H](Cl)NCN, Ea = 133 kJ/mol   ΔE -87 kJ/mol


From CC(N)CC(O)=S
* CC(N)CC(=O)S, Ea = 130 kJ/mol   ΔE -4 kJ/mol
* C=C(O)S.C=CN, Ea = 205 kJ/mol   ΔE 166 kJ/mol
* CC([NH3+])/C=C(\O)[S-], Ea = 213 kJ/mol   ΔE 136 kJ/mol
* C[C@H]1C[C@](O)(S)N1, Ea = 219 kJ/mol   ΔE 84 kJ/mol
* C=CCC(O)=S.N, Ea = 315 kJ/mol   ΔE 83 kJ/mol
* CC(C)N.O=C=S, Ea = 338 kJ/mol   ΔE -30 kJ/mol
* N[C@@H]1C[C@@](O)(S)C1, Ea = 349 kJ/mol   ΔE 88 kJ/mol